Substituent effects on [R]C=C with hydroxylamine (addition), computed (gas phase, no zero-point energy; relative to separate molecules; closed-shell steps only; lowest routes found)

R = mercapto: C=CS.NO → CC(S)NO

barrier, kJ/mol
C=CCO.NO → CC(CO)NO: 187 ± 2
C=C[SiH3].NO → CC([SiH3])NO: 206 ± 1
C=Cc1ccc(C)cc1.NO → Cc1ccc(C(C)NO)cc1: 224 ± 3
C=CS.NO → CC(S)NO: 200 ± 2
C=CC#N.NO → CC(C#N)NO: 224 ± 2
C=Cc1ccncc1.NO → CC(NO)c1ccncc1: 196 ± 9